Calculated reaction energies (gas phase, electronic energies; products apart; ±3 kJ/mol)

# C=CC(C)(Br)C#CNC

| product | reaction energy (kJ/mol) | kind |
|---|---|---|
| CN=C=C1[C@@H](C)[C@@]1(C)Br | -1 |  |
| CN=C=C1[C@@H](C)[C@]1(C)Br | 1 |  |
| C#C.CNC=C=C(C)Br | 141 | loss of acetylene |
| CNC1=CC(C)(Br)C=C1 | -174 |  |
| C=CC(C)(Br)C1=CN1C | 143 |  |